Calculated reactions, lowest barriers found (gas phase, no zero-point energy; machine-learned potential)

Start: C=C/C(C(=O)C(=O)Cl)=C1/CO1

| product | reaction energy (kcal/mol) | barrier (kcal/mol) |
|---|---|---|
| C=CC1=C(C(=O)Cl)OCC1=O | -38.1 ± 0.8 | 17.3 ± 0.8 |
| C=CC1(C(=O)C(=O)Cl)CC1=O | -3.9 ± 0.8 | 27.7 ± 2.1 |
| O=C1C2=CC[C@@]1(Cl)O[C@]21CO1 | 51.6 ± 0.8 | 75.2 ± 0.8 |